Addition, calculated (electronic energies, gas phase; relative to separate molecules; closed-shell steps only; machine-learned potential)

(barrier, reaction energy; kcal/mol)
Cl.O/C=C\c1cccs1 → OCC(Cl)c1cccs1: 37.4 ± 0.6, -12.0 ± 0.6
C=CO.Nc1ccccc1 → C=COC1C=C(N)C=CC1: 56.4 ± 0.8, 17.8 ± 0.7
O/C=C/F.Oc1ccccc1 → O=C[C@H](F)[C@@H]1C=C(O)C=CC1: 39.9 ± 0.8, -3.3 ± 0.8
CBC.COC(=O)/C=C/O → COC(/C=C/O)OB(C)C: 8.7 ± 0.7, -30.9 ± 0.7
C#N.O/C=C\CO → C=NC(O)/C=C\O: 44.2 ± 0.5, -6.0 ± 0.5
N/C=C/O.c1ccncc1 → N[C@H](C=O)[C@H]1CC=CC=N1: 41.1 ± 0.7, -3.1 ± 0.7
C=CO.NC/C=C/O → NCC(CO)CC=O: 33.5 ± 0.6, -31.4 ± 0.6
CC(=O)O/C=C/O.FB(F)F → C/C(OCC=O)=[O+]\[B-](F)(F)F: 54.1 ± 0.8, -21.5 ± 0.8
C=CO.C=CO → O=CCCCO: 34.6 ± 0.2, -29.6 ± 0.2
C=CC/C=C/O.Cl → C=CCC(Cl)CO: 41.7 ± 0.5, -17.4 ± 0.5
C=CC(=C)OC.N/C=C\O → C=C[C@](C)(OC)[C@@H](O)C=N: 31.5 ± 0.7, -17.7 ± 0.7
COC(=O)/C=C/O.CS → CO/C(O)=C/C(O)CS: 55.2 ± 0.6, 6.7 ± 0.6
C/C=C/O.C=P → C/C=C/OPC: 29.3 ± 0.4, -34.1 ± 0.4
C#N.N#C/C=C/O → N#CC(C=N)C=O: 24.6 ± 0.5, -8.7 ± 0.5
BC.CC(C)/C=C/O → CBC(CO)C(C)C: -4.0 ± 0.6, -28.2 ± 0.6
CO.O=C/C=C\O → OC/C=C\OCO: 52.5 ± 0.3, -6.0 ± 0.3
O/C=C\c1ccncc1.c1ccoc1 → O/C=C\c1ccncc1C1C=CCO1: 58.9 ± 1.0, -4.1 ± 1.0
C=P.O/C=C\C1CC1 → CPC(O)C=C1CC1: 28.2 ± 0.6, -14.1 ± 0.6
C#N.O/C=C\[SiH3] → C=NC([SiH3])C=O: 44.6 ± 0.4, -5.1 ± 0.4
C#N.O/C=C\c1ccncc1 → N=CO/C=C\c1ccncc1: 52.4 ± 0.8, -9.9 ± 0.8
C/C=C\O.CO → CCC(O)OC: 49.9 ± 0.2, -22.8 ± 0.2
BO.CC(=O)O/C=C\O → CC(OBO)O/C=C\O: 17.5 ± 0.6, -34.6 ± 0.6
C=P.O/C=C\C(F)F → CPC(O)C=C(F)F: 33.4 ± 0.6, -18.3 ± 0.6
C=CO.O=C(O)C/C=C/O → O=CCC(O)CCC(=O)O: 28.6 ± 0.4, -33.5 ± 0.4
O/C=C/Oc1ccccc1.P → OCC(P)Oc1ccccc1: 43.5 ± 0.8, -24.3 ± 0.8